Calculated reactions, lowest barriers found (gas phase, electronic energies; reactants and products apart; closed-shell steps only; machine-learned potential)

CC#CC/C=C(\C)OC

| product | reaction energy (kcal/mol) | barrier (kcal/mol) | kind |
|---|---|---|---|
| C=C=C1C[C@@H]1[C@@H](C)OC | +22.5 ± 0.4 | 67.2 ± 0.4 |  |
| CC#C[C@@H]1C[C@]1(C)OC | +8.8 ± 0.4 | 72.9 ± 0.4 |  |
| C=C=CCC#CC.CO | +34.0 ± 0.4 | 81.6 ± 0.4 | loss of methanol |

CC(=N)OC(F)(F)F.S

| product | reaction energy (kcal/mol) | barrier (kcal/mol) | kind |
|---|---|---|---|
| CC(N)(S)OC(F)(F)F | -8.3 ± 0.6 | 36.7 ± 0.7 | addition |

B.CC(=N)c1cccs1

| product | reaction energy (kcal/mol) | barrier (kcal/mol) | kind |
|---|---|---|---|
| BC1CC=C(C(C)=N)S1 | -11.6 ± 0.6 | 4.1 ± 0.6 | addition |

CC(=N)c1ccc(F)cc1.O=CO

| product | reaction energy (kcal/mol) | barrier (kcal/mol) | kind |
|---|---|---|---|
| C/C(=N\C=O)c1ccc(F)cc1.O | +6.0 ± 0.9 | 43.3 ± 0.9 |  |
| CC(=N)C1=CC=C(F)CC1OC=O | +15.2 ± 0.9 | 51.0 ± 0.9 | addition |
| CC(=N)[C@@H]1C=CC(F)=C[C@H]1OC=O | +22.4 ± 0.9 | 52.2 ± 0.9 | addition |

C=P.CC(=N)C(C)C

| product | reaction energy (kcal/mol) | barrier (kcal/mol) | kind |
|---|---|---|---|
| C=C(NPC)C(C)C | -29.9 ± 0.6 | 20.3 ± 0.6 | addition |
| CP/N=C(\C)C(C)C | -32.5 ± 0.6 | 24.4 ± 0.6 | addition |
| C=PNC(C)C(C)C | -29.1 ± 0.6 | 42.5 ± 0.6 | addition |
| CC(C)C(C)NC=P | -21.1 ± 0.6 | 49.7 ± 0.6 | addition |
| C/C=C(/C)NPCC | -27.9 ± 0.6 | 65.5 ± 0.6 |  |

C=CC1(C)C=CCC=C1

| product | reaction energy (kcal/mol) | barrier (kcal/mol) | kind |
|---|---|---|---|
| C=C.Cc1ccccc1 | -11.2 ± 0.4 | 52.0 ± 0.4 | loss of ethylene |
| C#C.CC1=CCCC=C1 | +37.0 ± 0.4 | 71.8 ± 0.4 | loss of acetylene |

CC(=N)CC(=O)O

| product | reaction energy (kcal/mol) | barrier (kcal/mol) | kind |
|---|---|---|---|
| C=C(C)N.O=C=O | -0.7 ± 0.5 | 18.5 ± 0.5 | loss of carbon dioxide |
| C/C(N)=C\C(=O)O | -1.6 ± 0.5 | 56.9 ± 0.5 | [1,3] hydrogen shift |
| C/C(N)=C/C(=O)O | -7.6 ± 0.5 | 57.0 ± 0.5 | [1,3] hydrogen shift |
| C=C1CC(O)(O)N1 | +33.4 ± 0.5 | 71.2 ± 0.5 |  |
| CC(C)=N.O=C=O | -4.6 ± 0.5 | 76.3 ± 0.5 | loss of carbon dioxide |
| C=C(O)O.C=C=N | +60.0 ± 0.5 | 80.2 ± 0.5 |  |
| CC1=NC(=O)C1.O | +35.3 ± 0.5 | 81.9 ± 0.5 | loss of water |

CCB([SiH3])[C@@]1([C@](O)(F)S)CO1

| product | reaction energy (kcal/mol) | barrier (kcal/mol) | kind |
|---|---|---|---|
| CCB([SiH3])C1(C(O)=S)CO1.F | +3.5 ± 0.8 | 37.2 ± 0.8 | loss of hydrogen fluoride |
| CCB([SiH3])C1(C(F)=S)CO1.O | +13.0 ± 0.8 | 44.2 ± 0.8 | loss of water |

SSCCl

| product | reaction energy (kcal/mol) | barrier (kcal/mol) | kind |
|---|---|---|---|
| C=S=S.Cl | +23.0 ± 0.3 | 34.7 ± 0.3 | loss of hydrogen chloride |
| S.S=CCl | +22.4 ± 0.3 | 71.6 ± 0.3 | loss of hydrogen sulfide |

C1=CCC=C1.C=CCCC=N

| product | reaction energy (kcal/mol) | barrier (kcal/mol) | kind |
|---|---|---|---|
| C=CCCC(N)C1C=CC=C1 | -18.7 ± 0.8 | 22.0 ± 0.8 | addition |
| N=CCC[C@@H]1C[C@H]2C=C[C@@H]1C2 | -27.3 ± 0.8 | 22.5 ± 0.8 | [4+2] cycloaddition |
| N=CC/C=C/CC1C=CCC1 | -20.2 ± 0.8 | 37.1 ± 0.8 | addition |

CON1[C@@H]([C@H](C)O)P1Br

| product | reaction energy (kcal/mol) | barrier (kcal/mol) | kind |
|---|---|---|---|
| COP1[C@H]([C@H](C)O)N1Br | -12.5 ± 0.6 | 42.1 ± 0.7 |  |
| C/C=C1\N(OC)P1Br.O | +20.4 ± 0.6 | 66.4 ± 0.6 | loss of water |

COCCC=N.c1cc[nH]c1

| product | reaction energy (kcal/mol) | barrier (kcal/mol) | kind |
|---|---|---|---|
| C1=CCN=C1.COCCC=N | +14.8 ± 0.8 | 43.0 ± 0.8 | hydrogen shift, carried by another molecule |
| COC/C=C\NC1C=CNC1 | +8.2 ± 0.8 | 47.9 ± 0.8 | addition |
| COC[C@@H](C=N)[C@H]1C=CCN1 | +5.1 ± 0.8 | 59.7 ± 0.8 | addition |